Computed activation energies (gas phase, no zero-point energy; ±0.6 kcal/mol)

reactant: COCCC(=N)O
product: COCCC(N)=O
barrier: 34.0 kcal/mol

reactant: COCCC(=N)O
product: COCCC#N.O
barrier: 64.5 kcal/mol

reactant: COCCC(=N)O
product: COCC=C=N.O
barrier: 82.5 kcal/mol

reactant: COCCC(=N)O
product: CCOC.N=C=O
barrier: 85.4 kcal/mol

reactant: COCCC(=N)O
product: CCOC.N#CO
barrier: 107.8 kcal/mol


reactant: N=C(O)COC(F)(F)F
product: NC(=O)COC(F)(F)F
barrier: 35.6 kcal/mol

reactant: N=C(O)COC(F)(F)F
product: N=C(O)CF.O=C(F)F
barrier: 77.9 kcal/mol

reactant: N=C(O)COC(F)(F)F
product: F.OC1=NC(F)(F)OC1
barrier: 82.6 kcal/mol

reactant: N=C(O)COC(F)(F)F
product: COC(F)(F)F.N=C=O
barrier: 88.8 kcal/mol

reactant: N=C(O)COC(F)(F)F
product: N/C(O)=C/OC(F)(F)F
barrier: 88.8 kcal/mol